Calculated reactions, lowest barriers found (gas phase, electronic energies; products apart; closed-shell steps only; machine-learned potential)

{"reactant": "COCC(C)(C)OC(C)C", "reactions_kj_mol": [{"product": "C=C(C)COC.CC(C)O", "barrier": 283, "reaction_energy": 71, "error": 2}, {"product": "C=CC.COCC(C)(C)O", "barrier": 288, "reaction_energy": 60, "error": 2, "type": "loss of propene"}, {"product": "CC(C)=O.COCC(C)C", "barrier": 368, "reaction_energy": 6, "error": 9, "type": "loss of acetone"}, {"product": "C.CC(C)OC(C)(C)C=O", "barrier": 371, "reaction_energy": -4, "error": 9, "type": "loss of methane"}, {"product": "C=O.CC(C)OC(C)(C)C", "barrier": 381, "reaction_energy": 35, "error": 9, "type": "loss of formaldehyde"}]}


{"reactant": "C[C@H]1C(=C=C=S)S[C@H]1C", "reactions_kj_mol": [{"product": "C/C=C\\C.S=C=C=C=S", "barrier": 196, "reaction_energy": 43, "error": 9, "type": "retro-[2+2] cycloaddition"}, {"product": "C=CC(C)SC#CC=S", "barrier": 248, "reaction_energy": 67, "error": 3}, {"product": "CC(=C=C=C=S)C(C)S", "barrier": 294, "reaction_energy": 60, "error": 3}]}


{"reactant": "C1C2SOON12", "reactions_kj_mol": [{"product": "O=NCC=S=O", "barrier": 25, "reaction_energy": -248, "error": 2}]}


{"reactant": "C=C(F)C(=O)C1(S)CCON1", "reactions_kj_mol": [{"product": "C=C(F)C(=O)C1([S-])CCO[NH2+]1", "barrier": 109, "reaction_energy": 43, "error": 3, "type": "[1,3] hydrogen shift"}, {"product": "C[C@]1(F)S[C@]2(CCON2)C1=O", "barrier": 215, "reaction_energy": -41, "error": 9}, {"product": "C=C(F)C(=O)C1=CCON1.S", "barrier": 240, "reaction_energy": 77, "error": 9, "type": "loss of hydrogen sulfide"}, {"product": "C=C(F)C(=O)C(=S)CCON", "barrier": 326, "reaction_energy": 49, "error": 3}]}